Loss of hydrogen sulfide: 12 computed examples (gas phase, electronic energies; closed-shell steps only; from a machine-learned potential)

barrier in kcal/mol
NC1=C(C=O)C1S → NC1=CC1=C=O.S: 51.4 ± 0.6
C[C@@H]1CPC[C@@]1(C)S → C=C1CPCC1C.S: 68.2 ± 0.6
NC1=C(C=O)C1S → N=C1C=C1C=O.S: 42.4 ± 0.5
C=C[C@@H](C(=C)C)[C@@H](O)S → C=CC(C=O)C(=C)C.S: 48.5 ± 0.7
C[C@@H]1CC(O)=C[C@H](S)C1 → CC1C=C(O)C=CC1.S: 49.3 ± 0.6
C=C[C@@H](C(=C)C)[C@@H](O)S → C=C/C(=C\O)C(=C)C.S: 58.4 ± 0.7
CC(C)(C=O)C(O)(S)CS → CC(C)(C=O)/C(O)=C/S.S: 48.6 ± 0.7
C[C@@H](S)C#C[C@H](C)NO → CC=C=C=C(C)NO.S: 67.5 ± 0.6
C/C=C(/C=N/C)C(CS)OC → C=C(OC)C(=C\C)/C=N/C.S: 81.6 ± 0.8
N/N=C1\NC1(S)C=O → N/N=C1N=C\1C=O.S: 54.8 ± 0.7
CC1(C)NC1(Br)OS → CC(C)=NC(=O)Br.S: 39.3 ± 2.1
CC1(C)CSC(C)(CS)C1 → C=C(C)CC(C)(C)C=S.S: 81.9 ± 2.1